Calculated barriers (electronic energies, gas phase; relative to separate molecules; machine-learned potential)

reaction, barrier (kcal/mol)
C=NC(C)(F)C(=S)C=O>>C#N.C/C(F)=C(/S)C=O  35.4 ± 0.6
C=NC(C)(F)C(=S)C=O>>C#N.C/C(F)=C(\S)C=O  36.3 ± 0.6
C=NC(C)(F)C(=S)C=O>>C=N[C@@]1(C)S[C@@]1(F)C=O  36.3 ± 0.6
C=NC(C)(F)C(=S)C=O>>CC1(F)NCSC1=C=O  46.9 ± 0.7
C=NC(C)(F)C(=S)C=O>>C/C(F)=N\COC=C=S  51.0 ± 0.6
C=NC(C)(F)C(=S)C=O>>C=NC(C)(F)[C]S.[C-]#[O+]  58.1 ± 0.6
C=NC(C)(F)C(=S)C=O>>C=NC(=C)C(=S)C=O.F  59.0 ± 0.7
C=NC(=O)N=O.CC(N)C(O)O>>NC(CC/N=C(\O)N=O)C(O)O  46.6 ± 0.8
C=NC(=O)N=O.CC(N)C(O)O>>C/N=C(/N=O)OCC(N)C(O)O  63.5 ± 0.9
C=NC(=O)N=O.CC(N)C(O)O>>C/N=C(/N=O)ONC(C)C(O)O  66.6 ± 2.2
C1O[SiH2]1.CC/C=C/NS>>CC/C=C/N(S)[SiH2]OC  16.8 ± 0.6
C1O[SiH2]1.CC/C=C/NS>>CC[C@@H](CNS)[Si@H]1CO1  24.8 ± 0.7
C1O[SiH2]1.CC/C=C/NS>>CC/C=C/CO[SiH2]NS  30.5 ± 0.7
C1O[SiH2]1.CC/C=C/NS>>CC[C@@H]1CO[SiH2][C@H]1NS  34.4 ± 0.7